Calculated reaction energies (gas phase, electronic energies; relative to separate molecules; products apart, ions in contact; closed-shell steps only; from a machine-learned potential)

From O=C1[C@@H]2CC[C@@H]2C1(Cl)Cl

| product | reaction energy (kJ/mol) |
|---|---|
| OC(=C(Cl)Cl)C1C=CC1 | 49 ± 3 |
| O=C1[C@@H]2CC[C@@]1(Cl)[C@@H]2Cl | -63 ± 3 |
| O=CC(Cl)(Cl)C1C=CC1 | 19 ± 3 |
| O=C[C@@]12CC[C@@H]1C2(Cl)Cl | 31 ± 3 |


From C=C=C(C)C(=C=O)C(C)C

| product | reaction energy (kJ/mol) |
|---|---|
| C#C/C(C)=C(\C=O)C(C)C | 2 ± 2 |
| C=C1C/C1=C(\C=O)C(C)C | 49 ± 2 |
| C=CC(=C)C(=C=O)C(C)C | -44 ± 2 |


From CC1COC/C1=C\N

| product | reaction energy (kJ/mol) |
|---|---|
| CC1COC=C1C=N.[H][H] | 118 ± 2 |
| C=C(CN)C(C)C=O | 7 ± 2 |
| C[C@@H]1COC[C@H]1C=N | -5 ± 2 |
| C[C@@H]1C[C@]1(C=N)CO | 32 ± 2 |


From C#CC(Cl)(NCN)SC

| product | reaction energy (kJ/mol) |
|---|---|
| C#C/C(=[NH+]\CN)SC.[Cl-] | -20 ± 3 |
| C#C/C(=N/C[NH3+])SC.[Cl-] | 0 ± 3 |
| C=C=C(Cl)NCN.C=S | 98 ± 3 |


From C=C=CC(=O)P.CC1SC=C1Cl

| product | reaction energy (kJ/mol) |
|---|---|
| C=C=CC(=P)O[C@@]1(Cl)CS[C@@H]1C | -47 ± 4 |
| C=C[C@@H](C(=O)P)[C@H]1SC(C)=C1Cl | -158 ± 4 |
| C#C[C@@H](C(=O)P)[C@H]1S[C@H](C)[C@@H]1Cl | -99 ± 4 |
| C[C@@H]1SC[C@@]1(Cl)CC#CC(=O)P | -102 ± 4 |
| C=C=C[C@@H](P)O[C@@H]1SC(C)=C1Cl | -9 ± 4 |


From C=CC(=C)/C(Br)=C\NC

| product | reaction energy (kJ/mol) |
|---|---|
| C=C/C(C)=C(Br)/C=N/C | -21 ± 3 |